Calculated reactions (gas phase, electronic energies; relative to separate molecules; closed-shell steps only; from a machine-learned potential)

# CCC(O)(O)F.[C-]#[N+]C(=O)Cl
1. CCC(O)(F)O/C=N\C(=O)Cl; activation energy 175 ± 3 kJ/mol  (addition)
2. CCC(O)(F)OC(=O)Cl.[C-]#[NH+]; activation energy 179 ± 3 kJ/mol

---

# CCC1(OCBr)CON1
1. C=O.CCC(=N)OCBr; activation energy 170 ± 9 kJ/mol  (retro-[2+2] cycloaddition)

---

# C#N.COc1ccc(CCl)cc1
1. COC1=C[C@@H]2N=C[C@H]1C=C2CCl; activation energy 183 ± 4 kJ/mol  ([4+2] cycloaddition)
2. CO[C@]12C=C[C@](CCl)(C=C1)N=C2; activation energy 188 ± 4 kJ/mol  ([4+2] cycloaddition)

---

# C#CCCl.c1cc[nH]c1
1. ClCC1=C[C@@H]2C=C[C@H]1N2; activation energy 118 ± 3 kJ/mol  ([4+2] cycloaddition)
2. ClC=C=CC1CC=CN1; activation energy 167 ± 3 kJ/mol  (addition)
3. C=C(CCl)C1C=CN=C1; activation energy 209 ± 3 kJ/mol  (addition)
4. ClCC#CC1C=CCN1; activation energy 214 ± 3 kJ/mol  (addition)
5. ClC/C=C/C1C=CN=C1; activation energy 223 ± 3 kJ/mol  (addition)

---

# CC(O)=C=S.CN(S)C(N)F
1. CC(=O)C=S.CN(S)C(N)F; activation energy 110 ± 3 kJ/mol
2. CN(S[C@@](C)(O)[C]S)[C@H](N)F; activation energy 127 ± 4 kJ/mol  (addition)

---

# O=C(S)C1=CCC(O)CO1
1. OC(=S)C1=CCC(O)CO1; activation energy 134 ± 3 kJ/mol  ([1,3] hydrogen shift)
2. O=C1S[C@@]12CC[C@@H](O)CO2; activation energy 181 ± 3 kJ/mol
3. C=CC(=O)C(=O)S.C=CO; activation energy 228 ± 3 kJ/mol  (retro-[4+2] cycloaddition)
4. O.O=C(S)C1=CC=CCO1; activation energy 264 ± 3 kJ/mol  (loss of water)
5. C=CC(OCC=O)C(=O)S; activation energy 275 ± 3 kJ/mol
6. O=C(S)[C@@]12CC[C@@H](CO1)O2; activation energy 282 ± 3 kJ/mol